Lowest calculated barriers found (gas phase, no zero-point energy; products apart, ions in contact; closed-shell steps only)

reaction, barrier, reaction energy (kcal/mol)
C=CC[C@@H]([O-])[C@H]1CO1>>C=CC[C@H]1O[C@H]1C[O-],15 ± 1,1 ± 1
C=CC[C@@H]([O-])[C@H]1CO1>>C=CC[C@@H](O)[C@H]1[CH-]O1,22 ± 1,20 ± 1
C=CC[C@@H]([O-])[C@H]1CO1>>C=[C-]C[C@@H](O)[C@H]1CO1,24 ± 1,21 ± 1
C=CC[C@@H]([O-])[C@H]1CO1>>[CH-]1CO[C@@H]([C@H]2CO2)C1,27 ± 1,26 ± 1
C=CC[C@@H]([O-])[C@H]1CO1>>C=C[CH-][C@@H](O)[C@H]1CO1,32 ± 1,8 ± 1
C=CC[C@@H]([O-])[C@H]1CO1>>C=CC[C@H]1OC[C@H]1[O-],33 ± 1,-4 ± 1
C=CC[C@@H]([O-])[C@H]1CO1>>C=CCC=O.C=C[O-],38 ± 2,-26 ± 1
C=CC[C@@H]([O-])[C@H]1CO1>>C=CCC(O)[C-]1CO1,40 ± 1,25 ± 1
C=CC[C@@H]([O-])[C@H]1CO1>>C=CCC(O)/C=C/[O-],44 ± 1,-34 ± 1
N#CCCCCl>>C=CCC#N.Cl,65 ± 1,20 ± 1
N#CCCCCl>>C=C=N.C=CCl,75 ± 1,53 ± 1
N#CCCCCl>>Cl.N#CC1CC1,84 ± 1,25 ± 1
N#CCCCCl>>ClC1CC[C]N1,88 ± 1,39 ± 1
N#CCCCCl>>ClC1=NCCC1,91 ± 1,4 ± 1
N#CCCCCl>>N=C=CCCCl,92 ± 1,27 ± 1
N#CCCCCl>>N=C1CCC1Cl,104 ± 1,22 ± 1
N#CCCCCl>>C#N.C=CCCl,106 ± 1,32 ± 1
N#CCCCCl>>N=C1CC1CCl,115 ± 1,40 ± 1
C=C(CC)N(CC)N=C=O>>CC/N=C(/CC)COC#N,32 ± 1,-3 ± 1
C=C(CC)N(CC)N=C=O>>C=C(CC)/N=C/C.N#CO,47 ± 1,5 ± 1
C=C(CC)N(CC)N=C=O>>C=C.CC/C(C)=N/N=C=O,51 ± 1,8 ± 1
C=C(CC)N(CC)N=C=O>>C=C(CC)/N=C\C.N#CO,53 ± 1,8 ± 1
C=C(CC)N(CC)N=C=O>>C/C=C1\CC(O)=NN1CC,85 ± 1,-13 ± 1
C=C(CC[O-])OC(C)=O>>CC(=O)O[C-]1CCOC1,16 ± 1,10 ± 1
C=C(CC[O-])OC(C)=O>>C=C([CH-]CO)OC(C)=O,28 ± 1,0 ± 1
C=C(CC[O-])OC(C)=O>>C=C=C.C=O.CC(=O)[O-],29 ± 1,0 ± 1
C=C(CC[O-])OC(C)=O>>C=C1CCO1.CC(=O)[O-],33 ± 1,-18 ± 1